Addition, calculated (gas phase, electronic energies; relative to separate molecules; closed-shell steps only; from a machine-learned potential)

(barrier, reaction energy; kcal/mol)
BO.[SiH3]c1ccc[nH]1 | OB[C@@H]1C=C[C@@H]([SiH3])N1 | 39.6 ± 0.6 | -1.1 ± 0.6
C=Cc1ccc[nH]1.O=CO | C=CC1=CC(OC=O)CN1 | 35.3 ± 0.7 | 7.8 ± 0.7
C/N=C\CC=S.NSC1=C(Br)C1 | C=N[C@@H](CC=S)[C@]1(Br)C[C@H]1SN | 18.8 ± 0.8 | -49.3 ± 0.8
NCc1ccc[nH]1.P | NCC1(P)C=CCN1 | 44.5 ± 0.6 | 5.0 ± 0.6
C=CO.FC(F)(F)c1ccc[nH]1 | C[C@@H](O)[C@H]1C=CN=C1C(F)(F)F | 42.0 ± 0.8 | -4.5 ± 0.8
BO.C#Cc1ccc[nH]1 | BOC1C=C(C#C)NC1 | 53.1 ± 0.6 | 12.2 ± 0.6
BC.N#Cc1ccc[nH]1 | CB[C@@H]1C=C[C@@H](C#N)N1 | 36.2 ± 0.6 | 0.1 ± 0.6
N#Cc1ccc[nH]1.S | N#CC1=CC(S)CN1 | 53.7 ± 2.1 | 7.2 ± 0.6
CC(=O)c1ccc[nH]1.F | CC(=O)C1=CC(F)CN1 | 55.3 ± 0.6 | 15.4 ± 0.6
CC(=O)O.FCc1ccc[nH]1 | CC(O)(O)C1C=CN/C1=C\F | 50.5 ± 0.8 | 21.9 ± 0.8
Fc1ccc[nH]1.c1ccncc1 | FC1=C[C@@H]([C@@H]2C=NC=CC2)C=N1 | 60.5 ± 0.9 | 21.2 ± 0.9
CCc1ccc[nH]1.c1c[nH]cn1 | CCC1=CC[C@@H]([C@@H]2C=NC=N2)N1 | 43.2 ± 0.8 | 12.0 ± 0.8
C=P.CC(=O)Oc1ccc[nH]1 | CPC1C=CC(OC(C)=O)=N1 | 32.9 ± 0.8 | -21.7 ± 0.8
BrC1=NOCN1.ClC1=NCO[C]1 | ClC1=NCOC1N1CON=C1Br | 3.3 ± 0.8 | -60.4 ± 0.8
C#N.Sc1ccc[nH]1 | N=CC1C=CN=C1S | 48.0 ± 0.6 | 5.3 ± 0.6